Loss of methane: 10 computed examples (gas phase, no zero-point energy; products apart; closed-shell steps only; from a machine-learned potential)

(reaction energy, barrier; kJ/mol)
CC/N=C(\O)ONC | C.C=NC(=O)ONC | 36 ± 2 | 239 ± 2
CC/C=C(\O)C(=S)NCC | C.C=CC(=O)C(=S)NCC | 55 ± 3 | 303 ± 3
C[C@@]1(C=O)C[C@](C)(S)O1 | C.CC1(C=O)CC(=S)O1 | 37 ± 3 | 373 ± 9
CSCCC=N | C.N=C1CCS1 | 30 ± 2 | 373 ± 9
CC(=O)NCC(=O)N(C)CC#N | C.CN(CC#N)C(=O)CN=C=O | 77 ± 4 | 379 ± 4
CP(C)C1=CCCS1(=O)=O | C.C/P=C1/C=CCS1(=O)=O | 100 ± 3 | 383 ± 3
CNCC(C)[SiH3] | C.CC([SiH3])C=N | 24 ± 2 | 385 ± 9
C=C=C[C@](C=O)(CC)[C@H](C)O | C.C=C=CC(C=O)(C=O)CC | 53 ± 2 | 385 ± 2
CC[C@H]([SiH3])C1=C(N)[C@@]1(C)F | C.CCC([SiH3])C1=C(F)C1=N | 129 ± 3 | 433 ± 3
CC(=O)N(C)CN | C.CC(=O)/N=C\N | 11 ± 2 | 433 ± 9